Isomers, calculated energies in kcal/mol (gas phase, no zero-point energy; best shapes found; from a machine-learned potential)

c1ccc([SiH2]Cc2ccncc2)cc1  0.0
C1=NC2C=C(C1)C[SiH2]c1ccccc12  35.1 ± 1.0
C1=C[C@@H]2[C@H]3C=C4C[SiH2][C@]2(C=C1)[C@H]4C=N3  52.5 ± 1.0
C1=C[C@@]23C[SiH2]C4=C[C@@H]2C=C[C@H]4[C@H]3C=N1  77.3 ± 1.0

C/C=C1\CC2=C(CC2)N1  0.0
C#CC1(/N=C/CC)CC1  13.4 ± 0.6
C#CC1(N/C=C/C)CC1  18.7 ± 0.6
CC(C=N)C=C=C1CC1  20.6 ± 0.6

Cc1ccc([SiH2]CS(C)=O)cc1  0.0
Cc1ccc([SiH2][CH-][S+](C)O)cc1  21.8 ± 0.9
C=C1C=CC([SiH2]CS(C)=O)C=C1  27.8 ± 0.8
[CH2-][S+](O)C[SiH2]c1ccc(C)cc1  29.0 ± 0.9

C=C/C=C1/CCCOC1=S  0.0
CC=C=C1CCCOC1=S  12.5 ± 0.7
C/C=C\C(=C=S)CCC=O  13.1 ± 0.7
C=CCC(=C=CC)C(=O)S  13.9 ± 0.7
CC=C=C(C=S)CCC=O  19.1 ± 0.7
C#CC1=C(SC)OCCC1  21.3 ± 0.7
SC1=C(C2=CC2)CCCO1  35.8 ± 0.7

C=C/N=C(/F)[N+]#[Si-]  0.0
C=[C-][N+]#C/N=[SiH]\F  17.5 ± 0.5
C=C=[N+]=C(F)N=[SiH-]  32.0 ± 0.5
C#C/N=C(/F)[NH+]=[SiH-]  35.6 ± 0.5

C[SiH](F)CS(C)(=O)=O  0.0
CS(=O)(=O)C[SiH2]CF  63.0 ± 0.6
C=S(C)(=O)O[SiH2]CF  87.2 ± 0.6
CS(=O)(O)=C[SiH2]CF  98.2 ± 0.6
C=S(=O)(O)C[SiH2]CF  111.2 ± 0.6